Computed reactant, transition state and product (electronic energies, gas phase; machine-learned potential, ±0.6 kcal/mol)

C[Si](C)(C)CC(=O)OO → C=C(OO)O[Si](C)(C)C ([1,3] shift of a group)

21
reactant, positions in Å
C 0.7 -0.6 -1.1
C -0.2 -1.7 -1.0
O -1.4 -1.8 -1.5
O 0.3 -2.8 -0.3
O -0.6 -3.8 -0.2
Si 0.2 0.7 0.2
C -0.1 -0.2 1.8
C -1.4 1.5 -0.4
C 1.6 2.0 0.3
H 0.6 -0.1 -2.1
H 1.7 -0.9 -0.9
H -1.4 -3.5 -0.7
H -0.9 -0.9 1.8
H 0.8 -0.7 2.2
H -0.3 0.6 2.6
H -1.2 2.1 -1.3
H -1.8 2.2 0.4
H -2.2 0.8 -0.6
H 1.8 2.4 -0.6
H 1.3 2.7 1.0
H 2.5 1.5 0.7

21
transition state, 41.2 kcal/mol above the reactant
C 1.5 -0.7 -1.0
C 0.5 -1.6 -1.0
O -0.7 -1.1 -0.9
O 0.7 -2.9 -0.8
O -0.5 -3.6 -0.3
Si -0.1 0.5 0.1
C -0.3 -0.3 1.8
C -1.7 1.4 -0.5
C 1.1 1.9 0.3
H 1.4 0.1 -1.8
H 2.5 -1.0 -0.8
H -1.2 -2.9 -0.4
H -1.2 -1.0 1.8
H 0.5 -1.0 2.0
H -0.4 0.4 2.6
H -1.5 1.7 -1.5
H -1.8 2.3 0.1
H -2.6 0.7 -0.4
H 1.3 2.4 -0.6
H 0.6 2.6 1.0
H 2.0 1.5 0.8

21
product, 6.2 kcal/mol relative to the reactant
C 2.2 -1.3 -0.8
C 0.9 -1.5 -1.0
O -0.1 -0.6 -1.0
O 0.4 -2.7 -1.2
O -0.7 -3.1 -0.3
Si -0.4 0.6 0.2
C -0.2 -0.1 1.8
C -2.1 1.2 -0.2
C 0.8 2.0 -0.1
H 2.6 -0.3 -0.8
H 2.8 -2.1 -0.7
H -1.4 -2.7 -0.8
H -0.9 -0.9 2.0
H 0.8 -0.5 2.0
H -0.4 0.6 2.6
H -2.2 1.6 -1.2
H -2.4 1.9 0.5
H -2.8 0.3 -0.1
H 0.8 2.4 -1.1
H 0.5 2.9 0.5
H 1.8 1.8 0.2

Changing bonds at start, saddle and product (Å; atoms numbered as listed): C1–Si6 1.90, 2.31, 3.32; O3–Si6 3.40, 1.95, 1.68